Lowest calculated barriers found (gas phase, no zero-point energy; products apart; machine-learned potential)

# C#CC(Br)(CC)CF

| product | barrier (kJ/mol) | reaction energy (kJ/mol) |
|---|---|---|
| Br.C#C/C(=C\C)CF | 215 ± 2 | 64 ± 3 |
| Br.C#C/C(=C/F)CC | 216 ± 9 | 68 ± 3 |
| Br.C#C/C(=C\F)CC | 224 ± 9 | 70 ± 3 |
| C=C.C=C=C(Br)CF | 253 ± 2 | 118 ± 2 |
| CCC1(CF)C=C1Br | 253 ± 9 | 81 ± 2 |
| FCC12CCC[C-]1[Br+]2 | 308 ± 2 | 138 ± 2 |
| CCC(Br)=C=CCF | 326 ± 2 | -5 ± 2 |